Isomers by computed energy, eV (gas phase, electronic energies; best shapes found; from a machine-learned potential, ±0.04 eV)

N#CCNC(=S)NOC(F)(F)F  0.00
N#CCN/C(S)=N\OC(F)(F)F  0.29
N#CC/N=C(/S)NOC(F)(F)F  0.62
N#CC[NH2+]/C([S-])=N/OC(F)(F)F  1.06
C=C=NSC(=N)NOC(F)(F)F  1.81